Computed reactions, easiest found (electronic energies, gas phase; relative to separate molecules; ±0.03 eV)

Start: C=C(O)NCl.FC1=CNO1

| product | reaction energy (eV) | barrier (eV) | kind |
|---|---|---|---|
| C[C@@](O)(NCl)[C@@]1(F)C=NO1 | -1.83 | 1.07 | addition |
| O[C@@H](C[C@@]1(F)C=NO1)NCl | -1.84 | 1.23 | addition |
| O=C(C[C@@H]1NO[C@H]1F)NCl | -2.55 | 1.41 | addition |